Calculated barriers (gas phase, electronic energies; relative to separate molecules; closed-shell steps only; machine-learned potential)

Start: NCC(F)F
  F.N/C=C/F   activation energy 70.7 ± 0.3 kcal/mol
  F.N/C=C\F   activation energy 71.4 ± 0.3 kcal/mol
  [NH3+]C[C-](F)F   activation energy 73.2 ± 0.3 kcal/mol
  F.FC1CN1   activation energy 76.6 ± 0.4 kcal/mol
  NC(F)CF   activation energy 81.4 ± 0.3 kcal/mol
  N=CC(F)F.[H][H]   activation energy 112.0 ± 0.4 kcal/mol

Start: CN(C)CN
  C=N.CNC   activation energy 54.8 ± 0.4 kcal/mol

Start: NCO
  C=O.N   activation energy 43.5 ± 0.2 kcal/mol
  C=N.O   activation energy 58.9 ± 0.2 kcal/mol
  NC=O.[H][H]   activation energy 80.1 ± 0.2 kcal/mol
  N=CO.[H][H]   activation energy 99.7 ± 0.2 kcal/mol

Start: C[Si](C)(C)CN
  CC[Si](C)(C)N   activation energy 80.6 ± 0.5 kcal/mol
  C.C[Si]1(C)CN1   activation energy 82.8 ± 0.4 kcal/mol
  C.C=[Si](C)CN   activation energy 92.0 ± 0.4 kcal/mol
  C.C[Si](C)=CN   activation energy 97.7 ± 0.5 kcal/mol

Start: CN
  C=N.[H][H]   activation energy 109.5 ± 0.2 kcal/mol

Start: NCc1ccc(Cl)cc1
  NC=C1C=CC(Cl)C=C1   activation energy 94.0 ± 0.6 kcal/mol
  Cl[C@@H]1C=C[C@@]2(C=C1)CN2   activation energy 94.5 ± 0.7 kcal/mol
  C=N.Clc1ccccc1   activation energy 106.2 ± 0.7 kcal/mol
  ClC1=C[C@H]2NC[C@@H]2C=C1   activation energy 114.8 ± 0.6 kcal/mol

Start: CSCN
  C=N.CS   activation energy 50.6 ± 0.3 kcal/mol
  C=S.CN   activation energy 61.0 ± 0.3 kcal/mol
  C[NH2+]C[S-]   activation energy 72.4 ± 0.3 kcal/mol
  C.N=CS   activation energy 89.7 ± 2.0 kcal/mol
  CCSN   activation energy 101.8 ± 0.3 kcal/mol
  CSC=N.[H][H]   activation energy 107.2 ± 0.3 kcal/mol

Start: C=CC=C.NCC(F)F
  C/C=C\CNCC(F)F   activation energy 38.3 ± 0.7 kcal/mol
  C/C=C\CC(N)C(F)F   activation energy 49.0 ± 2.1 kcal/mol
  C=CCCNCC(F)F   activation energy 55.8 ± 0.6 kcal/mol
  C/C=C\CC(F)(F)CN   activation energy 58.9 ± 2.1 kcal/mol

Start: C=CC=C.NCCCO
  C/C=C\CC(CN)CO   activation energy 59.2 ± 2.1 kcal/mol
  C/C=C/CNCCCO   activation energy 64.0 ± 0.6 kcal/mol
  C/C=C/COCCCN   activation energy 71.2 ± 0.6 kcal/mol
  C=CC(CO)CCCN   activation energy 74.5 ± 0.6 kcal/mol

Start: C=CC=C.CCN
  C/C=C\CNCC   activation energy 33.7 ± 0.5 kcal/mol
  C=CCCNCC   activation energy 47.0 ± 0.5 kcal/mol
  C/C=C\CC(C)N   activation energy 48.4 ± 2.1 kcal/mol
  C=CC(C)NCC   activation energy 53.9 ± 0.5 kcal/mol
  C/C=C\CCCN   activation energy 57.5 ± 2.1 kcal/mol
  C=CCCCCN   activation energy 89.0 ± 0.6 kcal/mol

Start: C=CC=C.COCCN
  C=CCCNCCOC   activation energy 51.0 ± 0.6 kcal/mol
  C=CC(C)COCCN   activation energy 56.4 ± 2.1 kcal/mol

Start: C#CCCN.C=CC=C
  NCCC1=CCC=CC1   activation energy 25.2 ± 0.6 kcal/mol